Easiest reactions found, calculated (gas phase, electronic energies; products apart; machine-learned potential, ±9 kJ/mol)

From C[C@@H]([C@H](N)F)[C@H](Br)N=S

| product | barrier (kJ/mol) | reaction energy (kJ/mol) |
|---|---|---|
| C[C@@H]1[C@H](Br)NSN[C@@H]1F | 160 | -89 |
| C=CC(N)F.S/N=C/Br | 191 | +57 |
| C=CC(N)F.S/N=C\Br | 194 | +38 |
| C[C@@H](C=N)[C@H](Br)N=S.F | 195 | +77 |
| C/C(=C\N)C(Br)N=S.F | 202 | +65 |